Calculated reaction energies (electronic energies, gas phase; products apart, ions in contact; closed-shell steps only; machine-learned potential)

From N=C1NOCC=C1F
1. NC1=NOCC=C1F; reaction energy -3.5 ± 0.6 kcal/mol  ([1,3] hydrogen shift)
2. N#C/C(F)=C\CON; reaction energy 10.6 ± 0.6 kcal/mol
3. C=CC(F)C(=N)N=O; reaction energy 25.4 ± 2.1 kcal/mol
4. C=O.N=C1NC=C1F; reaction energy 20.3 ± 0.6 kcal/mol  (loss of formaldehyde)

---

From CC(=O)OC(=[NH2+])CC(C)(C)C
1. CC(=[OH+])OC(=N)CC(C)(C)C; reaction energy 30.9 ± 0.8 kcal/mol  ([1,5] hydrogen shift)
2. C=C(O)OC(=[NH2+])CC(C)(C)C; reaction energy 23.2 ± 0.8 kcal/mol  ([1,3] hydrogen shift)
3. CC(=O)OC=N.CC[C+](C)C; reaction energy 48.8 ± 0.8 kcal/mol

---

From CB(CN)OC#N
1. CB(CN)N=C=O; reaction energy -19.7 ± 0.5 kcal/mol  ([1,3] shift of a group)
2. CB(O)CNC#N; reaction energy -16.7 ± 0.5 kcal/mol
3. CB1CNC(=N)O1; reaction energy -27.5 ± 0.5 kcal/mol
4. C/[B-](=C/N)OC#[NH+]; reaction energy 51.1 ± 2.1 kcal/mol  ([1,5] hydrogen shift)
5. NCB1CN[C]O1; reaction energy 19.8 ± 0.5 kcal/mol

---

From C=C1SNOCC1(C)Br
1. Br.C=C1CONSC1=C; reaction energy 22.7 ± 0.7 kcal/mol  (loss of hydrogen bromide)
2. C=C1SN[C@@H](O)[C@]1(C)Br; reaction energy -42.4 ± 0.6 kcal/mol
3. C=C1S[NH+]([O-])CC1(C)Br; reaction energy 15.3 ± 0.6 kcal/mol  ([1,2] shift of a group)
4. C[C@@]1(Br)CON2S[C@]21C; reaction energy 2.0 ± 0.6 kcal/mol
5. C[C@]1(Br)CON2S[C@]21C; reaction energy 3.7 ± 0.6 kcal/mol
6. CC1(Br)CCC1=S.N=O; reaction energy 32.1 ± 0.6 kcal/mol
7. C#CC(C)(Br)CONS; reaction energy 35.2 ± 0.6 kcal/mol

---

From COC(C)(NCO)C(=O)F
1. C=O.COC(C)(N)C(=O)F; reaction energy 14.2 ± 0.7 kcal/mol  (loss of formaldehyde)
2. C/C(NCO)=C(/O)F.C=O; reaction energy 32.5 ± 0.7 kcal/mol  (loss of formaldehyde)
3. C=NC(C)(OC)C(=O)F.O; reaction energy 12.2 ± 0.7 kcal/mol  (loss of water)

---

From CC[C@@]1(OC)C[C@@H]1OC
1. C=CC(CC)(OC)OC; reaction energy -14.3 ± 0.4 kcal/mol
2. C=C(OC)C(CC)OC; reaction energy -14.4 ± 0.4 kcal/mol
3. CCC1(OC)C=C1.CO; reaction energy 37.6 ± 0.4 kcal/mol  (loss of methanol)
4. CCC1=CC1OC.CO; reaction energy 34.4 ± 0.4 kcal/mol  (loss of methanol)
5. C/C=C(\OC)C(C)OC; reaction energy -10.8 ± 0.4 kcal/mol